Calculated start, saddle point and product (gas phase, no zero-point energy; ±0.6 kcal/mol)

COC(C)(C)C(O)Cl → COC(C)(C)C=O.Cl (loss of hydrogen chloride)

19
reactant, positions in Å
C -1.74 -1.13 0.77
O -0.95 -0.99 -0.39
C 0.03 0.03 -0.38
C 0.76 -0.11 -1.70
C -0.61 1.41 -0.27
C 1.00 -0.14 0.80
O 1.99 0.82 0.69
Cl 1.70 -1.80 0.85
H -1.18 -1.53 1.62
H -2.52 -1.84 0.52
H -2.22 -0.19 1.06
H 1.15 -1.12 -1.80
H 1.57 0.60 -1.78
H 0.05 0.06 -2.51
H 0.13 2.19 -0.46
H -1.04 1.60 0.71
H -1.40 1.49 -1.02
H 0.46 -0.05 1.75
H 2.57 0.74 1.46

19
transition state, 35.5 kcal/mol above the reactant
C -1.85 -0.98 0.80
O -1.04 -0.90 -0.36
C -0.05 0.11 -0.41
C 0.70 -0.11 -1.72
C -0.64 1.53 -0.35
C 0.89 -0.03 0.74
O 1.95 0.69 0.75
Cl 2.58 -1.88 1.39
H -1.30 -1.37 1.65
H -2.65 -1.67 0.56
H -2.29 -0.01 1.06
H 1.12 -1.11 -1.74
H 1.50 0.62 -1.83
H -0.01 0.00 -2.53
H 0.14 2.26 -0.53
H -1.10 1.75 0.61
H -1.40 1.60 -1.13
H 0.65 -0.61 1.61
H 2.57 0.15 1.35

19
product, 3.7 kcal/mol relative to the reactant
C -1.97 -0.67 0.76
O -1.23 -0.76 -0.45
C -0.13 0.13 -0.54
C 0.46 -0.11 -1.92
C -0.51 1.59 -0.35
C 0.91 -0.32 0.47
O 1.64 0.43 1.08
Cl 3.37 -1.60 2.67
H -1.33 -0.68 1.64
H -2.62 -1.53 0.79
H -2.58 0.24 0.78
H 0.73 -1.16 -2.04
H 1.35 0.50 -2.07
H -0.28 0.14 -2.67
H 0.36 2.22 -0.50
H -0.89 1.78 0.65
H -1.27 1.86 -1.07
H 0.98 -1.41 0.60
H 2.77 -0.61 2.10

Bond lengths, start to saddle to product (Å; atoms in order): C6–Cl8 1.80, 2.59, 3.55; O7–H19 0.96, 1.01, 1.84; Cl8–H19 2.75, 2.03, 1.30